Computed reactions and their energies (electronic energies, gas phase; products apart)

O=C([O-:1])[NH2:2] → [O-]C([OH:1])=[NH:2] ([1,3] hydrogen shift): broken N2–H3; formed O1–H3; energy change +52 ± 1 kJ/mol


S[C:3]1([O:2][NH2:1])C=NC[NH:4]1 → S[C:3]1=[N:4]CN=C1.[NH3+:1][O-:2] (fragmentation): broken O2–C3, N4–H5; formed N1–H5; energy change +123 ± 2 kJ/mol

NOC1([SH:1])C=NC[NH:2]1 → NOC1([S-:1])C=NC[NH2+:2]1 ([1,3] hydrogen shift): broken S1–H3; formed N2–H3; energy change +49 ± 2 kJ/mol

N[O:1][C:2]1([SH:3])C=NCN1 → C1=NCN[C:2]1=[S:3].N[OH:1] (fragmentation): broken O1–C2, S3–H4; formed O1–H4; energy change -12 ± 2 kJ/mol

S[C:3]1([O:2][NH2:1])C=[N:4]CN1 → S[C:3]1=C[NH:4]CN1.[NH:1]=[O:2] (fragmentation): broken N1–H5, O2–C3; formed N4–H5; energy change +154 ± 2 kJ/mol

NOC1([SH:1])NC[N:3]=[CH:2]1 → NO[C@@]12NC[NH:3][C@@H:2]1[S:1]2 (rearrangement): broken S1–H4; formed S1–C2, N3–H4; energy change +24 ± 2 kJ/mol